Computed reactions, easiest found (gas phase, electronic energies; products apart; from a machine-learned potential)

reaction, barrier, reaction energy (kJ/mol)
C=C(O)OC=C=NC1CS1 -> C=C=O.O=C/C=N\C1CS1 | 137 ± 3 | -24 ± 3
C=C(O)OC=C=NC1CS1 -> C=C1OC/C(=N/C2CS2)O1 | 153 ± 3 | -142 ± 3
C=C(O)OC=C=NC1CS1 -> C#CN(CC(=O)O)C1CS1 | 154 ± 3 | -88 ± 3
C=C(O)OC=C=NC1CS1 -> C=C=O.OC=C=NC1CS1 | 194 ± 3 | 55 ± 3
C=C(O)OC=C=NC1CS1 -> C=C(O)O/C=C/N=C\C=S | 195 ± 9 | -59 ± 3
C=C(O)OC=C=NC1CS1 -> C=C(O)OC=C=[N+]=CC[S-] | 217 ± 9 | 215 ± 9
C/C=N/C#CC(CC)CO -> C/C=N/C=C=CCC.C=O | 213 ± 3 | 76 ± 3
C/C=N/C#CC(CC)CO -> C/C=N/[C]/C=C\CC.C=O | 262 ± 3 | 146 ± 3
C/C=N/C#CC(CC)CO -> C=C(C#C/N=C/C)CC.O | 285 ± 3 | 38 ± 3
C/C=N/C#CC(CC)CO -> CC[C@@H]1C#CN[C@H](C)OC1 | 349 ± 3 | 70 ± 3
C=C1CC(C)(N)O1 -> CC(=N)CC(C)=O | 111 ± 2 | -75 ± 2
C=C1CC(C)(N)O1 -> C=C(O)CC(C)=N | 112 ± 2 | -37 ± 2
NC1=C2CCC1O2 -> N[C][C@@]12CC[C@@H]1O2 | 45 ± 2 | -74 ± 2